Calculated reaction energies (gas phase, electronic energies; products apart; closed-shell steps only; ±2 kJ/mol)

reaction, reaction energy (kJ/mol)
O=C1SC1(F)CBr -> FC(=S)CBr.[C-]#[O+] | -24
O=C1SC1(F)CBr -> O=C(F)C(=S)CBr | -63
O=C1SC1(F)CBr -> FC1(CBr)OC1=S | 56
O=C1SC1(F)CBr -> O=C(Br)C1(F)CS1 | -28
O=C1SC1(F)CBr -> O=C(S)/C(F)=C/Br | -26
O=C1SC1(F)CBr -> O=C(CBr)C(F)=S | -20
CCCC#CNN -> C=C.C=C=CNN | 97
CCPCC(=C=C=O)C=C=S -> CCP/C=C(\C=C=O)C=C=S | -47
C=C=C(O)/C=C(/N)O -> C=C=C=CC(N)=O.O | 15
C=C=C(O)/C=C(/N)O -> C=C=C(O)C=C=O.N | 85
CCCP(C)Cl -> C=PCCC.Cl | 178
CCCP(C)Cl -> C=CC.CPCl | 129
CCCP(C)Cl -> C=C.CP(C)Cl | 105
CC[C@@H]1C(=O)N(C)C[C@@H]1Cl -> CCC1C=CN(C)C1=O.Cl | 67
CC[C@@H]1C(=O)N(C)C[C@@H]1Cl -> CCC1=C([O-])[NH+](C)CC1Cl | 136
CC[C@@H]1C(=O)N(C)C[C@@H]1Cl -> CC[C@@H]1C(=O)[C@]1(Cl)CNC | 253
CC[C@@H]1C(=O)N(C)C[C@@H]1Cl -> CC[C@H](C=O)[C@@H](Cl)/C=N/C | 136